Computed reactions and their energies (gas phase, no zero-point energy; products apart)

CC/N=C(\Br)N(O)S
→ CC/N=C(\Br)N=S.O: ΔE -7.7 ± 2.1 kcal/mol
→ Br.CCN1C(=O)N1S: ΔE 7.2 ± 0.6 kcal/mol